Calculated reactions, lowest barriers found (gas phase, electronic energies; reactants and products apart)

Start: CC(=O)CC1CCC(=O)N1

| product | barrier (eV) | reaction energy (eV) | kind |
|---|---|---|---|
| C=C(C)O.O=C1CCC=N1 | 2.27 ± 0.03 | +1.77 ± 0.03 |  |
| CC(=O)CC1CCC(O)=N1 | 2.33 ± 0.03 | +0.53 ± 0.03 | [1,3] hydrogen shift |
| C/C(O)=C/C1CCC(=O)N1 | 2.79 ± 0.03 | +0.52 ± 0.03 |  |
| C[C@]1(O)C[C@@H]2CCC(=N2)O1 | 3.10 ± 0.03 | +3.00 ± 0.03 |  |
| CC(=O)CC1CC=C(O)N1 | 3.33 ± 0.03 | +1.15 ± 0.03 | [1,3] hydrogen shift |
| CC(=O)C[C@H](N)[C@@H]1CC1=O | 3.88 ± 0.03 | +2.40 ± 0.03 |  |


Start: CC(C)(C)C1(CCl)CN1

| product | barrier (eV) | reaction energy (eV) | kind |
|---|---|---|---|
| [CH2-]/[NH+]=C(\CCl)C(C)(C)C | 2.04 ± 0.03 | +0.76 ± 0.03 | ring opening |
| CC(C)(C)/C(=C/Cl)CN | 2.76 ± 0.03 | -0.42 ± 0.03 |  |
| CC(C)(C)/C(=C\Cl)CN | 2.84 ± 0.03 | -0.28 ± 0.03 |  |
| C=C(NCCl)C(C)(C)C | 2.85 ± 0.03 | -0.56 ± 0.03 |  |
| C/N=C(\CCl)C(C)(C)C | 2.91 ± 0.03 | -0.44 ± 0.03 |  |
| CC(C)(C)C1=NC1.CCl | 3.92 ± 0.03 | +1.10 ± 0.03 | loss of chloromethane |


Start: CNCC1(Cl)CO1

| product | barrier (eV) | reaction energy (eV) | kind |
|---|---|---|---|
| CNCC(=O)CCl | 2.10 ± 0.02 | -0.97 ± 0.02 |  |
| CN/C=C1\CO1.Cl | 2.38 ± 0.02 | +1.20 ± 0.02 | loss of hydrogen chloride |
| CNCC(Cl)C=O | 2.43 ± 0.09 | -0.86 ± 0.02 |  |


Start: N#CCC1CCC(=O)N1

| product | barrier (eV) | reaction energy (eV) | kind |
|---|---|---|---|
| N#CCC1CCC(O)=N1 | 2.23 ± 0.03 | +0.42 ± 0.03 | [1,3] hydrogen shift |
| N#C/C=C\CCC(=N)O | 3.33 ± 0.03 | +1.06 ± 0.03 |  |
| N#CCC1CC=C(O)N1 | 3.37 ± 0.03 | +1.11 ± 0.03 | [1,3] hydrogen shift |
| N=C1C[C@H]2C[C@@H]1C(=O)N2 | 4.17 ± 0.03 | +0.41 ± 0.03 |  |
| N#CC/C=C/CC(N)=O | 4.20 ± 0.03 | +0.62 ± 0.03 |  |
| CCC(CC#N)N=C=O | 4.40 ± 0.03 | +0.49 ± 0.03 |  |


Start: C=C(C)C(=S)C(=C)O

| product | barrier (eV) | reaction energy (eV) | kind |
|---|---|---|---|
| CC1=C([S-])C(=[OH+])CC1 | 1.09 ± 0.02 | -0.50 ± 0.02 | ring closure (ring of 5) |
| C=C(C)C1(S)CC1=O | 1.55 ± 0.02 | +0.98 ± 0.02 |  |
| C=C(C)C(=S)C(C)=O | 2.83 ± 0.02 | -0.25 ± 0.02 | [1,3] hydrogen shift |


Start: C=C(O)/C(=C/O)OC

| product | barrier (eV) | reaction energy (eV) | kind |
|---|---|---|---|
| COC1=C(O)CC1O | 1.69 ± 0.01 | +0.47 ± 0.01 | ring closure (ring of 4) |
| CO/C(=C\O)C(C)=O | 2.56 ± 0.01 | -0.35 ± 0.01 | [1,3] hydrogen shift |
| C=C(O)C(C=O)OC | 3.12 ± 0.01 | -0.07 ± 0.01 |  |
| CO/C(C=O)=C(/C)O | 3.32 ± 0.02 | -0.53 ± 0.01 | [1,5] hydrogen shift |


Start: O=C1CCC(c2ccc(Cl)cc2)N1

| product | barrier (eV) | reaction energy (eV) | kind |
|---|---|---|---|
| OC1=NC(c2ccc(Cl)cc2)CC1 | 2.32 ± 0.04 | +0.51 ± 0.04 | [1,3] hydrogen shift |
| N=C(CCC=O)c1ccc(Cl)cc1 | 3.82 ± 0.04 | +1.17 ± 0.04 |  |
| Cl.O=C1CCC(c2cc#ccc2)N1 | 4.65 ± 0.04 | +3.48 ± 0.04 | loss of hydrogen chloride |
| CCC(=O)/N=C/c1ccc(Cl)cc1 | 4.85 ± 0.04 | +0.82 ± 0.04 |  |


Start: C=C(NC)NN.CN=C=C=CP

| product | barrier (eV) | reaction energy (eV) | kind |
|---|---|---|---|
| C=NC(=C=CP)C(C)(NC)NN | 0.97 ± 0.04 | -1.07 ± 0.04 | addition |